Calculated reaction energies (gas phase, electronic energies; relative to the pair in contact; products in contact; from a machine-learned potential)

C1=C(Oc2ccccc2)C1.O=P([O-])(O)O
- O=P(O)(O)OC1(Oc2ccccc2)[CH-]C1: reaction energy +19.7 ± 1.1 kcal/mol  (addition)

---

COCC1=CC1.[F-]
- COC[C-]1CC1F: reaction energy +4.3 ± 0.5 kcal/mol  (addition)
- COCC1(F)[CH-]C1: reaction energy +6.2 ± 0.5 kcal/mol  (addition)
- COC/[C-]=C/CF: reaction energy -4.0 ± 0.5 kcal/mol
- [CH2-]/C(=C/F)COC: reaction energy -6.3 ± 0.5 kcal/mol
- [CH2-]/C=C(/F)COC: reaction energy -11.0 ± 0.5 kcal/mol
- [CH2-]/C=C(\F)COC: reaction energy -15.3 ± 0.5 kcal/mol

---

C1=C(Oc2ccccc2)C1.[F-]
- FC1(Oc2ccccc2)[CH-]C1: reaction energy -1.3 ± 0.8 kcal/mol  (addition)
- FC1(OC2=CC2)C=C[CH-]C=C1: reaction energy +14.2 ± 0.8 kcal/mol  (addition)
- [CH-]=C(CF)Oc1ccccc1: reaction energy -8.4 ± 0.8 kcal/mol

---

C1=C(c2cccs2)C1.[F-]
- FC1C[C-]1c1cccs1: reaction energy -2.1 ± 0.6 kcal/mol  (addition)
- [CH-]=C(CF)c1cccs1: reaction energy -0.1 ± 0.7 kcal/mol
- F.[S-]/C=C\C#CC1=CC1: reaction energy +21.4 ± 0.7 kcal/mol
- C=C[C-](F)c1cccs1: reaction energy -22.2 ± 0.6 kcal/mol